C=NCC(=O)OC with 4 partners: lowest computed barriers found (gas phase, no zero-point energy; relative to separate molecules; ±0.7 kcal/mol)

- formic acid → C=NCC(O)(OC)OC=O (barrier 12.7 kcal/mol, reaction energy 3.1 kcal/mol)
- vinyl alcohol → COC(=O)CNCCC=O (barrier 15.2 kcal/mol, reaction energy -30.7 kcal/mol)
- N,N-dimethylvinylamine → COC(=O)/C=N/CCCN(C)C (barrier 30.4 kcal/mol, reaction energy -22.8 kcal/mol)
- silane → C=NCC(OC)O[SiH3] (barrier 35.3 kcal/mol, reaction energy -26.7 kcal/mol)